Calculated reactions, lowest barriers found (gas phase, electronic energies; products apart; closed-shell steps only; machine-learned potential)

reaction, barrier, reaction energy (eV)
CP1(C)(C)C/C(=C/Cl)O1>>C=P(C)(C)CC(=O)CCl,1.16 ± 0.03,0.35 ± 0.03
CC1(N)CC12CC2>>C=C(N)C1(C)CC1,2.44 ± 0.02,-0.82 ± 0.02
CC1(N)CC12CC2>>C=C1CCC1(C)N,2.59 ± 0.09,-0.74 ± 0.02
CC1(N)CC12CC2>>CC1([NH3+])[CH-]C12CC2,3.10 ± 0.02,3.01 ± 0.02
CC1(N)CC12CC2>>C=C1CC12CC2.N,3.30 ± 0.02,1.20 ± 0.02
CC1(N)CC12CC2>>C.N=C1CC12CC2,4.24 ± 0.09,1.20 ± 0.02